Calculated relative energies of isomers, kJ/mol (gas phase, electronic energies; best shapes found; ±3 kJ/mol)

CC1C[SiH2]CC1=O  0
C=C(C)C(=O)C[SiH3]  83
C=C(C)/C(O)=C/[SiH3]  117

---

CCO[C@H]1NC(=S)N[C@H]1C  0
CCO[C@H]1NC(S)=N[C@H]1C  57
CCN(C(=N)S)C(C)C=O  84
C=CC(NC(=N)S)OCC  124
CCO[C@H]1N=C([SH2+])[N-][C@H]1C  331

---

N#CCC1(F)OCC(=O)C1=O  0
N#C/C=C1/OCC(=O)C1(O)F  15
C=C=NC1(F)C(=O)COC1=O  69
N#CC[C@]12OCC(=O)[C@@]1(F)O2  71
N#C/C=C1/OCC(O)=C(F)O1  90
N#CC[C@]12OC=C(O)[C@@]1(F)O2  113
N#C/C=C1\OC1(F)C(=O)CO  157

---

CCC/C=C1\SBN1C  0
BN(C)C(=S)/C=C\CC  82
BN(C)C1=CC(CC)S1  96
BN(C)C(S)=C=CCC  180